Easiest reactions found, calculated (gas phase, no zero-point energy; relative to separate molecules; ±1 kcal/mol)

Reactant: O=S(=O)(Cl)Cc1ccncc1.[N-]=[N+]=N
Product: O=S(=O)(Cl)CC1=CC=N[C@H]2N=NN[C@@H]12
Barrier: 36.1 kcal/mol
Reaction energy: 6.8 kcal/mol

Reactant: O=S(=O)(Cl)Cc1ccncc1.[N-]=[N+]=N
Product: O=S(=O)(Cl)C[C@]12C=CN=C[C@H]1NN=N2
Barrier: 42.0 kcal/mol
Reaction energy: 13.2 kcal/mol